Retro-[4+2] cycloaddition, calculated barrier and reaction energy (gas phase, electronic energies; products apart; closed-shell steps only)

(barrier, reaction energy; kcal/mol)
C[C@H]1C=C=C[C@@H](O)O1 → C#C/C=C/O.CC=O: 26.0 ± 0.3, -0.6 ± 0.3
CCC1=C(C)N(C)COC1 → C=C(CC)/C(C)=N/C.C=O: 35.8 ± 0.7, +21.9 ± 0.7
NC1=C=C(O)CCC1 → C=C.C=C(O)C#CN: 59.9 ± 0.6, +36.2 ± 0.6
COC1(S)OC=CCO1 → C=CC=O.COC(=O)S: 34.8 ± 0.6, -6.4 ± 0.7
O=NC1=CSCCC1 → C=C.C=C(C=S)N=O: 61.2 ± 0.6, +53.3 ± 0.6
CC(O)C1=C=C(F)ONC1 → C=N.CC(O)C#CC(=O)F: 8.2 ± 0.7, -39.7 ± 0.7